Calculated start, saddle point and product (gas phase, no zero-point energy; ±0.7 kcal/mol)

C=C(NS)SC(C)(C)OC → COC(C)(C)S/C(C)=[NH+]/[S-] ([1,4] hydrogen shift)

23
reactant, positions in Å
C 1.680 -1.862 1.331
C 1.725 -0.940 0.361
N 2.626 0.135 0.314
S 3.904 0.275 1.400
S 0.653 -1.012 -1.046
C -0.754 0.074 -0.538
C -1.548 -0.589 0.574
C -0.287 1.464 -0.150
O -1.463 0.068 -1.769
C -2.649 0.838 -1.800
H 0.929 -2.634 1.288
H 2.372 -1.842 2.159
H 2.807 0.466 -0.620
H 4.599 -0.840 1.092
H -0.907 -0.758 1.437
H -2.374 0.050 0.891
H -1.941 -1.544 0.232
H -1.141 2.082 0.132
H 0.235 1.932 -0.981
H 0.384 1.411 0.704
H -3.368 0.515 -1.045
H -3.079 0.678 -2.784
H -2.445 1.902 -1.673

23
transition state, 25.1 kcal/mol above the reactant
C 1.865 -1.421 1.351
C 1.907 -0.556 0.246
N 3.008 0.198 0.102
S 4.300 -0.121 1.148
S 0.870 -0.634 -1.164
C -0.727 0.065 -0.540
C -1.360 -0.814 0.521
C -0.509 1.486 -0.052
O -1.452 0.005 -1.757
C -2.692 0.688 -1.769
H 1.153 -2.233 1.297
H 2.016 -1.005 2.343
H 3.168 0.641 -0.789
H 3.389 -1.435 1.363
H -0.741 -0.836 1.416
H -2.335 -0.413 0.800
H -1.484 -1.826 0.144
H -1.438 1.904 0.338
H -0.142 2.112 -0.862
H 0.222 1.491 0.756
H -3.351 0.354 -0.966
H -3.153 0.450 -2.723
H -2.557 1.768 -1.699

23
product, -4.5 kcal/mol relative to the reactant
C 1.885 -1.767 1.258
C 1.916 -0.770 0.158
N 2.858 0.146 0.172
S 4.055 0.385 1.314
S 0.839 -0.774 -1.226
C -0.653 0.105 -0.558
C -1.290 -0.678 0.576
C -0.288 1.518 -0.142
O -1.447 0.064 -1.730
C -2.642 0.824 -1.694
H 1.096 -2.492 1.097
H 1.757 -1.260 2.219
H 2.843 0.779 -0.622
H 2.857 -2.264 1.316
H -0.614 -0.738 1.427
H -2.197 -0.175 0.914
H -1.539 -1.682 0.243
H -1.161 2.034 0.261
H 0.097 2.076 -0.993
H 0.469 1.496 0.641
H -3.290 0.529 -0.866
H -3.152 0.617 -2.629
H -2.438 1.893 -1.629

Bond lengths, start to saddle to product (Å; atoms in order): S4–H14 1.35, 1.61, 2.91; C1–H14 3.10, 1.52, 1.09